Lowest calculated barriers found (electronic energies, gas phase; relative to the pair in contact; products in contact; ±0.5 kcal/mol)

reaction, barrier, reaction energy (kcal/mol)
N#CCCC#N.[Br-]>>N#CCC=C=N.[Br-]  53.9  28.1
N#CCCC#N.[Br-]>>N#CCCBr.[C-]#N  55.6  43.0